Easiest reactions found, calculated (gas phase, no zero-point energy; products apart; closed-shell steps only)

C/C(=C\S)C[SiH3]

| product | reaction energy (kcal/mol) | barrier (kcal/mol) |
|---|---|---|
| C=C(C=S)C[SiH3].[H][H] | 31.6 ± 0.4 | 56.7 ± 0.4 |
| C[C@@H]1C[SiH2][C@H]1S | -4.0 ± 0.4 | 62.2 ± 2.0 |
| C=C(C)C=S.[SiH4] | 25.8 ± 0.4 | 71.0 ± 0.4 |
| C/C(C=S)=C/[SiH3].[H][H] | 32.3 ± 0.4 | 75.2 ± 0.4 |